Lowest calculated barriers found (electronic energies, gas phase; products apart; ±0.6 kcal/mol)

**COC(C)(C)OC(N)N**
1. COC(C)(C)O.N=CN; energy change 5.0 kcal/mol; barrier 36.6 kcal/mol
2. C=C(C)OC.NC(N)O; energy change 14.1 kcal/mol; barrier 57.8 kcal/mol
3. COC(C)(C)OC=N.N; energy change 8.9 kcal/mol; barrier 59.7 kcal/mol
4. COC(C)(C)N.NC=O; energy change -3.8 kcal/mol; barrier 62.0 kcal/mol
5. C=C(C)OC(N)N.CO; energy change 19.4 kcal/mol; barrier 64.6 kcal/mol
6. CNC(N)OC(C)(C)O; energy change -8.3 kcal/mol; barrier 77.1 kcal/mol
7. CC(C)=O.COC(N)N; energy change 5.9 kcal/mol; barrier 81.5 kcal/mol